Computed reactant, transition state and product (gas phase, no zero-point energy; machine-learned potential, ±0.7 kcal/mol)

CC1CC2=C1[O+]=C[BH-](Cl)P2 → C=C1PC(BCl)O/C1=C\C

19
reactant, positions in Å
C -0.70 -0.30 2.56
C 0.41 0.04 1.59
C 1.16 -1.16 0.91
C 0.64 -0.67 -0.43
C 0.01 0.34 0.18
O -0.79 1.37 -0.32
C -0.92 1.44 -1.61
Cl 1.00 2.16 -2.68
B -0.18 0.61 -2.72
P 0.83 -0.98 -2.20
H -1.30 0.57 2.80
H -1.36 -1.07 2.14
H -0.28 -0.69 3.50
H 1.10 0.77 2.01
H 2.24 -1.14 1.02
H 0.78 -2.14 1.22
H -1.59 2.26 -1.86
H -0.75 0.57 -3.77
H -0.21 -1.94 -2.32

19
transition state, 32.2 kcal/mol above the reactant
C 2.07 -1.38 1.33
C 0.78 -0.61 1.31
C 0.27 1.51 1.47
C -0.42 1.06 0.30
C 0.15 -0.17 0.13
O 0.24 -0.89 -1.08
C -0.60 -0.65 -2.01
Cl -2.89 -1.21 -1.26
B -1.88 0.27 -1.93
P -1.85 1.70 -0.60
H 2.56 -1.29 2.30
H 1.88 -2.44 1.15
H 2.76 -1.03 0.56
H 0.14 -0.73 2.17
H -0.25 2.05 2.26
H 1.33 1.68 1.41
H -0.38 -1.27 -2.88
H -2.29 0.59 -3.01
H -1.16 2.71 -1.32

19
product, -26.4 kcal/mol relative to the reactant
C 1.96 -1.93 0.81
C 1.17 -0.71 1.16
C -0.79 1.59 1.79
C -0.36 1.20 0.58
C 0.44 -0.00 0.29
O 0.42 -0.35 -1.04
C -0.55 0.37 -1.80
Cl -2.45 -1.52 -0.78
B -1.96 -0.29 -1.91
P -0.80 2.04 -0.97
H 3.00 -1.82 1.13
H 1.56 -2.81 1.32
H 1.94 -2.11 -0.26
H 1.19 -0.36 2.19
H -1.38 2.49 1.90
H -0.55 1.03 2.68
H -0.14 0.55 -2.79
H -2.73 0.06 -2.74
H 0.50 2.50 -1.28

Bond lengths, start to saddle to product (Å; atoms in order): C2-C3 1.57, 2.19, 3.09; B9-P10 1.95, 1.96, 2.77; C7-P10 3.05, 3.01, 1.88